Computed reactions and their energies (gas phase, no zero-point energy; relative to separate molecules; products apart, ions in contact; closed-shell steps only)

reaction, reaction energy (kcal/mol)
CCCC=C=O.CCO>>CCC/C=C(\O)OCC,-16.6 ± 0.4
CCCC=C=O.CCO>>CCCC(CC)C(=O)O,-50.4 ± 0.4
CC(Br)=C=O.NO>>CC(Br)C(=O)[NH2+][O-],-12.5 ± 0.5
CC(Br)=C=O.NO>>CC(Br)C(=O)NO,-44.9 ± 0.5
CC(=C=O)C1CCC1>>CC1=CCCCC1=O,-36.1 ± 0.3
CC(=C=O)C1CCC1>>C[C@]1(C=O)[C@@H]2CC[C@@H]21,+4.4 ± 0.3
CC(=C=O)C1CCC1>>C=CCCC(C)=C=O,-2.5 ± 0.3
CC(=C=O)C1CCC1>>C1=CCC1.CC#CO,+58.3 ± 0.3
CC(=C=O)C1CCC1>>C=C(CC)C(C)=C=O,-9.9 ± 0.3
CC(=C=O)C1CCC1>>C1=CCC1.CC=C=O,+29.2 ± 0.3
CN1NC=C1Cl.FC1NC1=S>>C[N+]1=C(Cl)CN1.FC1N=C1[S-],-9.7 ± 0.8
CN1NC=C1Cl.FC1NC1=S>>CN1N[C@@H](SC2=N[C@@H]2F)[C@@H]1Cl,-29.7 ± 0.8
CN1NC=C1Cl.FC1NC1=S>>CN1N=C[C@@]1(Cl)[C@]1(S)N[C@@H]1F,-32.1 ± 0.8
CN1NC=C1Cl.FC1NC1=S>>CN1N=C[C@@]1(Cl)S[C@@H]1N[C@@H]1F,-29.1 ± 0.8